Substituent effects on [R]C1CO1 with cyanomethanide, calculated (gas phase, electronic energies; relative to the pair in contact; lowest routes found; machine-learned potential, ±0.6 kcal/mol)

R = fluoro: FC1CO1.[CH2-]C#N → N#CCCC([O-])F

R,barrier / kcal/mol,reaction energy / kcal/mol
dimethylamino,10.7,-42.7
phenyl,12.3,-40.0
fluoro,7.0,-57.2
chloromethyl,11.5,-43.1
4-fluorophenyl,11.1,-40.3
amino,15.4,-37.2
dimethylphosphino,11.7,-44.2
cyclopropyl,10.5,-40.7
4-pyridyl,11.8,-42.2
2-hydroxyethyl,15.6,-41.6
propargyl,11.6,-38.9
cyano,8.1,-49.6
propynyl,11.2,-41.0
methoxymethyl,12.5,-35.2